Addition, calculated reaction energy and barrier (electronic energies, gas phase; relative to separate molecules)

(reaction energy, barrier; kcal/mol)
CC(=O)NCO.CC(=O)O | CC(=O)OC(C)(O)NCO | 7.6 ± 0.7 | 26.1 ± 0.7
CN=C(F)F.S=C1CN1 | C=NC(F)(F)SC1CN1 | -18.1 ± 0.6 | 28.7 ± 0.6
CC(Cl)C(=S)S.CC1=CC1=S | C=C1C(=S)[C@H]1S[C@@H](S)[C@H](C)Cl | -4.8 ± 0.8 | 28.8 ± 0.8
C#N.CC(=O)NCC(N)=O | CC(=O)NCC(=N)OC=N | 8.2 ± 0.7 | 31.0 ± 0.7
C=C1OC=C1C.N=C(S)C(N)Cl | CC1=CO[C@]1(C)NC(=S)[C@H](N)Cl | -31.6 ± 0.8 | 32.4 ± 0.9
CC(=O)NS(C)(=O)=O.O=[O+][O-] | CC(=O)N(OOO)S(C)(=O)=O | -10.6 ± 0.8 | 32.8 ± 2.1
C#CCCC(N)=O.C#N | N=CC=C=CCC(N)=O | -11.8 ± 0.6 | 35.6 ± 0.7
Br.Cc1ccc(CC(N)=O)cc1 | CC1=C[C@H](Br)[C@@H](CC(N)=O)C=C1 | 13.1 ± 0.9 | 42.6 ± 0.9
C=C(N)OC.N=C1C=C1Cl | C=C(NC1(N)C=C1Cl)OC | -17.1 ± 0.7 | 45.2 ± 0.8
C=CC(=C)C.CP(C)CC(N)=O | C=C(C)CCOC(=N)CP(C)C | 1.3 ± 0.8 | 45.8 ± 0.8